Lowest calculated barriers found (electronic energies, gas phase; relative to separate molecules)

reaction, barrier, reaction energy (kcal/mol)
C#N.CC(C)(C)C1=CCC1>>CC(C)(C)C1(C=N)C=CC1,38.8 ± 0.7,-5.3 ± 0.7
C#N.CC(C)(C)C1=CCC1>>C=NC1CC=C1C(C)(C)C,45.4 ± 0.7,-3.0 ± 0.7
C#N.CC(C)(C)C1=CCC1>>C/N=C\C1CCC1=C(C)C,76.7 ± 2.1,-4.0 ± 0.7
F.OCC1=CCC1>>OCC1(F)CCC1,37.8 ± 0.5,-22.6 ± 0.5
F.OCC1=CCC1>>OC[C@H]1CC[C@@H]1F,47.3 ± 0.5,-19.1 ± 0.5
F.OCC1=CCC1>>CC/C=C(\F)CO,78.6 ± 0.5,-22.3 ± 0.5
C#CCC1=CCC1.F>>C#CCC1(F)CCC1,43.3 ± 0.6,-20.3 ± 0.6
C#CCC1=CCC1.F>>C=C(F)CC1=CCC1,47.2 ± 0.6,-27.5 ± 0.6
C#CCC1=CCC1.F>>C#CC[C@H]1CC[C@@H]1F,47.6 ± 0.6,-18.9 ± 0.6
C#CCC1=CCC1.F>>F/C=C/CC1=CCC1,53.1 ± 0.6,-23.7 ± 0.6
C#CCC1=CCC1.F>>C#CC/C=C/CCF,77.2 ± 0.6,-18.4 ± 0.6